Calculated reactions, lowest barriers found (gas phase, no zero-point energy; relative to separate molecules; closed-shell steps only; ±0.6 kcal/mol)

From N#Cc1ccco1.O
→ N=C(O)c1ccco1: activation energy 55.6 kcal/mol; reaction energy -13.4 kcal/mol
→ N#CC1=CCC(O)O1: activation energy 61.1 kcal/mol; reaction energy -1.7 kcal/mol
→ N#C[C@H]1C=C[C@H](O)O1: activation energy 63.7 kcal/mol; reaction energy +4.0 kcal/mol
→ N#C[C@H]1OC=C[C@@H]1O: activation energy 66.3 kcal/mol; reaction energy +7.2 kcal/mol
→ N#CC1=CC(O)CO1: activation energy 66.8 kcal/mol; reaction energy +7.0 kcal/mol
→ N#CC1(O)CC=CO1: activation energy 67.3 kcal/mol; reaction energy +2.1 kcal/mol
→ N#CC1(O)C=CCO1: activation energy 68.4 kcal/mol; reaction energy +4.9 kcal/mol
→ N=C=C1OC=CC1O: activation energy 79.0 kcal/mol; reaction energy +35.6 kcal/mol

From N#Cc1ccc(-c2ccco2)cc1.O
→ N=C(O)c1ccc(-c2ccco2)cc1: activation energy 55.4 kcal/mol; reaction energy -9.2 kcal/mol
→ N#Cc1ccc(C2(O)CC=CO2)cc1: activation energy 62.8 kcal/mol; reaction energy +1.7 kcal/mol
→ N#Cc1ccc([C@H]2OC=C[C@@H]2O)cc1: activation energy 66.4 kcal/mol; reaction energy +8.6 kcal/mol